Calculated reactions, lowest barriers found (electronic energies, gas phase; relative to separate molecules; from a machine-learned potential, ±0.03 eV)

Reactions of BrCCc1cccs1.C#N

| product | reaction energy (eV) | barrier (eV) | kind |
|---|---|---|---|
| BrCC[C@]12C=C[C@H](C=N1)S2 | 0.77 | 1.76 | [4+2] cycloaddition |
| BrCC[C@]12C=C[C@H](N=C1)S2 | 0.83 | 1.85 | [4+2] cycloaddition |
| N=CC1C=CS/C1=C/CBr | 0.38 | 2.00 | addition |
| C=NC1C=CS/C1=C\CBr | 0.74 | 2.18 | addition |
| N#CC1(CCBr)CC=CS1 | -0.21 | 2.73 | addition |
| [C-]#[N+][C@H]1C=CS[C@@H]1CCBr | 0.67 | 2.74 | addition |